Calculated reactions, lowest barriers found (gas phase, no zero-point energy; relative to the pair in contact; products in contact; ±0.5 kcal/mol)

{
 "reactant": "NC(=O)CS.[C-]#N",
 "reactions_kcal_mol": [
  {
   "product": "C#N.NC(=O)C[S-]",
   "barrier": 4.6,
   "reaction_energy": -3.0,
   "type": "hydrogen transfer between molecules"
  },
  {
   "product": "C#N.N/C([O-])=C/S",
   "barrier": 27.7,
   "reaction_energy": 19.6,
   "type": "hydrogen transfer between molecules"
  },
  {
   "product": "N#CCC(N)=O.[SH-]",
   "barrier": 39.2,
   "reaction_energy": -12.0,
   "type": "substitution at carbon"
  }
 ]
}
{
 "reactant": "NCCS.[C-]#N",
 "reactions_kcal_mol": [
  {
   "product": "C#N.NCC[S-]",
   "barrier": 0.9,
   "reaction_energy": -5.4,
   "type": "hydrogen transfer between molecules"
  },
  {
   "product": "N#CCCN.[SH-]",
   "barrier": 33.3,
   "reaction_energy": -10.7,
   "type": "substitution at carbon"
  },
  {
   "product": "C#N.C=CN.[SH-]",
   "barrier": 40.2,
   "reaction_energy": 4.3,
   "type": "loss of hydrogen cyanide"
  },
  {
   "product": "N.N#CCC[S-]",
   "barrier": 46.1,
   "reaction_energy": -17.5
  }
 ]
}
{
 "reactant": "O=C(O)CCS.O=P([O-])(O)O",
 "reactions_kcal_mol": [
  {
   "product": "O=C(O)CCOP(=O)(O)O.[SH-]",
   "barrier": 41.7,
   "reaction_energy": 10.7,
   "type": "substitution at carbon"
  }
 ]
}
{
 "reactant": "CS.O=P([O-])(O)O",
 "reactions_kcal_mol": [
  {
   "product": "COP(=O)(O)O.[SH-]",
   "barrier": 36.6,
   "reaction_energy": 8.1,
   "type": "substitution at carbon"
  }
 ]
}